[R]NC(=O)NCF: computed barriers against R (electronic energies, gas phase; products apart; closed-shell steps only; lowest routes found; machine-learned potential, ±0.6 kcal/mol)

R = allyl: C=CCNC(=O)NCF → C=CCN=C=O.NCF

R,barrier relative to R = H / kcal/mol,reaction energy / kcal/mol
4-chlorophenyl,-4.8,21.7
aminomethyl,0.0,22.5
cyclopropyl,0.3,23.0
H,0.0,20.2
tert-butyl,-2.0,19.4
allyl,-1.2,21.6
(R = H: 55.4 kcal/mol)